Calculated start, saddle point and product (electronic energies, gas phase; ±0.03 eV)

ClOC1CCCS1 → ClC1CCCSO1

Reactant (Å):
Cl -1.942 -0.738 -2.566
O -1.826 -0.591 -0.872
C -0.542 -1.064 -0.421
C 0.571 -0.080 -0.736
C 0.416 1.057 0.265
C 0.277 0.404 1.634
S -0.683 -1.126 1.368
H -0.377 -2.062 -0.824
H 1.529 -0.584 -0.599
H 0.501 0.252 -1.771
H 1.263 1.740 0.241
H -0.486 1.621 0.034
H -0.252 1.031 2.347
H 1.247 0.133 2.050

Transition state (Å), 1.36 eV above it:
Cl -1.873 -0.429 -2.617
O -1.661 -0.657 -0.162
C -0.422 -1.139 -0.495
C 0.667 -0.140 -0.757
C 0.407 1.028 0.183
C 0.132 0.457 1.574
S -0.758 -1.105 1.349
H -0.395 -2.133 -0.924
H 1.631 -0.615 -0.564
H 0.602 0.151 -1.803
H 1.251 1.713 0.226
H -0.466 1.574 -0.168
H -0.469 1.105 2.206
H 1.046 0.184 2.104

Product (Å), at -0.91 eV:
Cl -1.523 -0.399 -2.419
O -1.551 -0.891 0.072
C -0.628 -1.003 -1.003
C 0.634 -0.174 -0.770
C 0.325 0.993 0.159
C 0.087 0.501 1.590
S -0.797 -1.082 1.547
H -0.413 -2.052 -1.199
H 1.396 -0.812 -0.319
H 1.011 0.165 -1.732
H 1.145 1.708 0.161
H -0.561 1.513 -0.202
H -0.466 1.234 2.175
H 1.035 0.293 2.088

Bond lengths, start to saddle to product (Å; atoms in order): Cl1-O2 1.70, 2.47, 2.54; C3-S7 1.80, 1.87, 2.56; Cl1-C3 2.58, 2.67, 1.78; O2-S7 2.57, 1.82, 1.67